Calculated reactions (gas phase, electronic energies; closed-shell steps only; from a machine-learned potential, ±0.02 eV)

product, barrier (eV)

C[BH-](Br)C(=[NH2+])F
CB(Br)C(N)F	0.49
CC(N)(F)BBr	1.06

NCCCNCO
C=O.NCCCN	1.71
O.[CH]NCCCN	2.26
C=NCCCN.O	2.27
C=CCN.NCO	2.98
C=CCNCO.N	3.16
NCC/C=N/CO.[H][H]	4.50

C=CC(C)/C=C\CN
CC1C=CCNCC1	2.78
C=CC(C)/C=[C-]\C[NH3+]	3.06
C=C[C@@H](C)C[C@H]1CN1	3.59
C[C@@H]1[C@@H](C)C=C[C@@H]1N	3.64
C=C1[C@@H](C)[C@H]1CCN	3.65

C=NC(=S)C(C)(C)Cl
CC(C)(Cl)C1=NCS1	1.00
C=NC1(Cl)SC1(C)C	1.98
C=NC(=S)C(=C)C.Cl	2.14
C=C(C)Cl.CN=C=S	2.35
C=NC(=S)C(C)CCl	3.23
C#N.CC(C)(Cl)C=S	3.40